Isomers, calculated energies in eV (gas phase, no zero-point energy; best shapes found; from a machine-learned potential, ±0.03 eV)

C/C=C1/[C@@H](C)CN[Si@H]1C < C=N[SiH](C)/C(=C/C)CC < C/C=C1/[C-](C)C[NH2+][SiH]1C
0.00, 0.77, 2.57

NOC(O)C=O < O[C@@H]1NO[C@@H]1O < NO[C@@H]1O[C@@H]1O
0.00, 0.32, 0.68

C/C=N/C(C)(O)C(C)C < C/C=N/C(C)(C)C(C)O < C=CNC(C)(C)C(C)O
0.00, 0.11, 0.40

CCC(=C=CF)OC(C)=O < CCC1=C=C(F)OC(C)O1 < CC[C@]1(C#CF)O[C@H](C)O1
0.00, 1.17, 1.86